Substituent effects on [R]C(C=C)C=O, calculated (electronic energies, gas phase; closed-shell steps only; lowest routes found; from a machine-learned potential)

R = fluoromethyl: C=CC(C=O)CF → FCC1=CCOC1

barrier, kcal/mol
C=CC(C=O)CC → CCC1=CCOC1: 64.2 ± 2.0
C=CC(C=O)C1CCC1 → C1=C(C2CCC2)COC1: 64.3 ± 0.4
C=CCC(C=C)C=O → C=CCC1=CCOC1: 64.8 ± 2.0
C=CC(C=O)C(C)C → CC(C)C1=CCOC1: 64.9 ± 2.0
C=CC(C=O)P(C)C → CP(C)C1=CCOC1: 65.8 ± 0.6
C=CC(C=O)CF → FCC1=CCOC1: 66.4 ± 2.1
C=CC(C=O)[Si](C)(C)C → C[Si](C)(C)C1=CCOC1: 68.8 ± 2.1